Calculated reactions, lowest barriers found (gas phase, no zero-point energy; products apart; from a machine-learned potential, ±0.6 kcal/mol)

reaction, barrier, reaction energy (kcal/mol)
CCC1COC(Cl)=CO1>>C=CCC.O=CC(=O)Cl  48.0  9.1
CCC1COC(Cl)=CO1>>C/C=C/COC(Cl)C=O  56.5  7.1
CCC1COC(Cl)=CO1>>CC/C=C/OC(Cl)C=O  71.3  7.0